Computed reactions and their energies (gas phase, no zero-point energy; reactants and products apart; ±0.7 kcal/mol)

reactant: BrC/C=C/CBr.S=C=CN(S)S
product: SN(S)/C=C\SC(/C=C/Br)CBr
reaction energy: -26.1 kcal/mol

reactant: BrC/C=C/CBr.S=C=CN(S)S
product: C=C[C@H](CBr)[C@@H](C(=S)Br)N(S)S
reaction energy: -28.7 kcal/mol

reactant: BrC/C=C/CBr.S=C=CN(S)S
product: SN(S)/C=C/SC(/C=C\Br)CBr
reaction energy: -29.0 kcal/mol


reactant: C=C(OC)[C@]1(F)CC[C@H]1N
product: CO/C(C)=C(/F)CCC=N
reaction energy: -0.8 kcal/mol

reactant: C=C(OC)[C@]1(F)CC[C@H]1N
product: C=C(OC)C1=CCC1N.F
reaction energy: 21.3 kcal/mol

reactant: C=C(OC)[C@]1(F)CC[C@H]1N
product: C=CC(F)(CN)C(=C)OC
reaction energy: 0.9 kcal/mol

reactant: C=C(OC)[C@]1(F)CC[C@H]1N
product: C=C(OC)C(F)CCC=N
reaction energy: -3.0 kcal/mol


reactant: CN(S)C=O.CP1SC1C#N
product: CN(C=O)SC(=N)C1SP1C
reaction energy: -14.5 kcal/mol

reactant: CN(S)C=O.CP1SC1C#N
product: CN(S)C(O)N=C=C1SP1C
reaction energy: 30.8 kcal/mol

reactant: CN(S)C=O.CP1SC1C#N
product: CN(S)[C@H]1N=C2S[C@@H]2P(C)O1
reaction energy: 20.2 kcal/mol


reactant: C=CC(C=N)C1=CC1
product: C=C/C=C(\C=C)C=N
reaction energy: -41.3 kcal/mol

reactant: C=CC(C=N)C1=CC1
product: C[C@H]1[C@@H](C=N)C12C=C2
reaction energy: 11.1 kcal/mol